Calculated reaction path (electronic energies, gas phase; ±2 kJ/mol)

FCOC([SiH3])=C=CCl → O=CF.[SiH3]C#CCCl

Reactant (Å):
F 1.33 -2.27 -0.34
C 0.90 -1.76 0.85
O -0.38 -1.24 0.73
C -0.48 -0.03 0.07
Si -2.23 0.63 -0.01
C 0.53 0.61 -0.46
C 1.48 1.28 -1.04
Cl 2.44 2.46 -0.19
H 0.85 -2.57 1.57
H 1.61 -0.98 1.15
H -3.06 -0.31 -0.78
H -2.77 0.75 1.36
H -2.18 1.94 -0.67
H 1.76 1.17 -2.08

Transition state (Å), 188 kJ/mol above it:
F 1.01 -2.31 -0.44
C 0.86 -1.42 0.61
O -0.31 -0.97 0.79
C -0.68 0.64 -0.22
Si -2.52 0.53 -0.15
C 0.45 1.09 -0.53
C 1.78 0.79 -0.47
Cl 2.83 1.68 0.60
H 1.39 -1.80 1.49
H 1.60 -0.49 0.24
H -2.93 -0.66 -0.91
H -2.91 0.43 1.25
H -3.07 1.75 -0.76
H 2.30 0.41 -1.34

Product (Å), at -63 kJ/mol:
F 1.35 -2.06 0.84
C 0.36 -1.52 1.58
O -0.69 -2.03 1.68
C -0.66 0.61 -0.61
Si -2.45 0.62 -0.25
C 0.53 0.57 -0.82
C 1.97 0.50 -1.05
Cl 2.87 1.12 0.37
H 0.71 -0.59 2.03
H 2.28 -0.52 -1.20
H -3.06 -0.58 -0.85
H -2.64 0.62 1.20
H -3.05 1.83 -0.84
H 2.26 1.11 -1.90

Changing bonds at start, saddle and product (Å; atoms numbered as listed): C2–H10 1.09, 1.25, 3.52; O3–C4 1.38, 1.94, 3.50; C7–H10 3.15, 1.47, 1.09